Calculated relative energies of isomers, kcal/mol (gas phase, electronic energies; best shapes found; from a machine-learned potential, ±0.4 kcal/mol)

CC(N)/C=C\F < C[C@@H]1N[C@H]1CF < C[C@@H]1N[C@@H]1CF < CC([NH3+])/[C-]=C\F
0.0, 9.4, 10.0, 62.2

CC1=[O+]CC(CCO)C1 < C=C(CCO)CC(C)=[OH+] < CC(=O)CC(C)CC=[OH+] < CC(=O)C[C+](C)CCO
0.0, 14.4, 17.2, 23.2